Calculated relative energies of isomers, kJ/mol (gas phase, no zero-point energy; best shapes found; machine-learned potential, ±3 kJ/mol)

C=C[C@@H]1CS[C@@H](C)CO1  0
C=CC(=C)OCC(C)S  47
CC(S)COC1=CCC1  84

CC#C/C(OC)=C(\C)S  0
C=C1SC1(/C=C\C)OC  8
C=C(S)C(=C=CC)OC  18

Cl[C@]12OCCC[C@@]1(NBr)O2  0
ONC1=CCCOC1(Cl)Br  36
O=C(Br)C1(CCCCl)NO1  38
Cl[C@@]1(Br)OCCC[C@]12NO2  57
[O-]/[NH+]=C1/CCCOC1(Cl)Br  62
C=CC[C@@]1([C@](O)(Cl)Br)NO1  110

C=C[C@@H](S)[C@H](C)C(=O)S  0
C=C[C@@H](S)[C@H](C)C(O)=S  3
C=CC(S)CCC(O)=S  8
C=C[C@@H](S)[C@@H]1C[C@]1(O)S  105